Loss of water, calculated barrier and reaction energy (gas phase, electronic energies; products apart; closed-shell steps only)

(barrier, reaction energy; eV)
C[C@@H]1N=C[C@@]1(F)[C@@H](O)S → C[C@@H]1N=C[C@@]1(F)C=S.O: 1.85 ± 0.03, +0.68 ± 0.03
CC/C=N\C(N)(O)CO → CC/C=N\C(=N)CO.O: 2.13 ± 0.03, +0.36 ± 0.03
O=C1COC1(O)NO → O.O=C1CO/C1=N\O: 2.54 ± 0.02, +0.42 ± 0.02
CC(=O)SCCO → C=CSC(C)=O.O: 2.76 ± 0.02, +0.60 ± 0.02
N/C(O)=N\c1cc[nH]c1 → N=C=Nc1cc[nH]c1.O: 2.81 ± 0.03, +1.06 ± 0.03
C[C@@]1(N=O)CCC[C@@H]1O → CC1(N=O)C=CCC1.O: 2.92 ± 0.03, +0.38 ± 0.03
O=C(CCCO)SCC(F)F → C=CCC(=O)SCC(F)F.O: 3.05 ± 0.03, +0.56 ± 0.03
C[C@H](N=C=N)[C@@H](C)O → C/C=C(/C)N=C=N.O: 3.12 ± 0.02, +0.44 ± 0.03
O[C@@H]1CO[C@H](S)C1 → O.O=CCCC=S: 3.19 ± 0.02, +0.49 ± 0.02
C=CCC/C=C(/O)OC → C=CCCC#COC.O: 3.75 ± 0.02, +1.66 ± 0.02